Retro-[2+2] cycloaddition: 12 computed examples (electronic energies, gas phase; closed-shell steps only)

(barrier; eV)
CC1(COP)OCN1O → C=NO.CC(=O)COP: 2.10 ± 0.03
C=C1O[C@@H](C)[C@H]1CCN → C/C=C\CCN.C=C=O: 2.27 ± 0.09
C[C@@H]1CO[C@@]12[C@@H](N)CN2C → C=CC.CN1CC(N)C1=O: 2.25 ± 0.03
C=C(C)C1(C)CSN1O → C=C(C)C(=C)C.ON=S: 1.55 ± 0.09
C/N=C1/CCC1(C)NC → C=C(C)NC.C=C=NC: 2.97 ± 0.03
CC1=C[C@@H]2CN[C@H]12 → C=N.CC1=CC=C1: 2.54 ± 0.03
CC(C)(F)[C@@H]1C[C@H](O)O1 → C=CO.CC(C)(F)C=O: 2.70 ± 0.03
BrC1=CC2N=CN12 → BrC1=CC=N1.C#N: 1.61 ± 0.02
CC1(O)CN2SN21 → C=C(C)O.N1=NS1: 2.03 ± 0.09
C=C1COC1(Cl)OC(C)C → C=C=C(Cl)OC(C)C.C=O: 2.62 ± 0.03
C[C@@H]1CO[C@@]12[C@@H](N)CN2C → C/C=C1/C(N)CN1C.C=O: 1.70 ± 0.03
B[C@@H]1[C@H](O)O[C@H]1C[SiH3] → B/C=C/C[SiH3].O=CO: 1.51 ± 0.02